Easiest reactions found, calculated (gas phase, no zero-point energy; reactants and products apart; closed-shell steps only; machine-learned potential)

Reactions of COC1(C)C=CC1
* C=C/C=C(\C)OC, activation energy 31.7 ± 0.3 kcal/mol, ΔE = -15.0 ± 0.3 kcal/mol  (ring opening)
* C=C/C=C(/C)OC, activation energy 40.2 ± 0.3 kcal/mol, ΔE = -12.1 ± 0.3 kcal/mol  (ring opening)
* C=O.CC1=CCC1, activation energy 47.8 ± 0.3 kcal/mol, ΔE = 10.1 ± 0.3 kcal/mol  (loss of formaldehyde)

Reactions of C[C@@H](F)[C@@H]1O[C@](N)(F)C1=O
* C[C@@H](F)[C@H](O)C(=O)C(=N)F, activation energy 37.3 ± 0.7 kcal/mol, ΔE = -7.0 ± 0.7 kcal/mol
* C[C@@H](F)C1=C(O)[C@@](N)(F)O1, activation energy 92.9 ± 0.7 kcal/mol, ΔE = 18.6 ± 0.7 kcal/mol  ([1,3] hydrogen shift)

Reactions of CB(C)C1=[S+][BH2-]1.ClP1CC1
* CB(C)C1=[S+][BH-]1CCPCl, activation energy 16.6 ± 0.7 kcal/mol, ΔE = -27.3 ± 0.7 kcal/mol
* C.CB(C1=[S+][BH2-]1)C1CP1Cl, activation energy 36.4 ± 0.7 kcal/mol, ΔE = -8.8 ± 0.7 kcal/mol
* CB(C)C1CP1Cl.[BH2-]1C=[S+]1, activation energy 44.7 ± 0.7 kcal/mol, ΔE = 3.6 ± 0.7 kcal/mol

Reactions of PCC1NN1
* [NH-]/[NH+]=C/CP, activation energy 45.1 ± 0.3 kcal/mol, ΔE = 9.0 ± 0.4 kcal/mol  (ring opening)
* N=CC[PH2]=N, activation energy 59.5 ± 0.4 kcal/mol, ΔE = -22.6 ± 0.3 kcal/mol
* NN/C=C/P, activation energy 73.6 ± 0.4 kcal/mol, ΔE = -7.2 ± 0.4 kcal/mol

Reactions of C=CCC(C)NCSC
* C=CCC(C)NC.C=S, activation energy 56.8 ± 0.7 kcal/mol, ΔE = 27.2 ± 0.6 kcal/mol
* C=CC.C=CNCSC, activation energy 58.9 ± 0.6 kcal/mol, ΔE = 18.9 ± 0.6 kcal/mol  (loss of propene)
* C=CCC=C.CSCN, activation energy 73.6 ± 0.6 kcal/mol, ΔE = 19.0 ± 0.6 kcal/mol
* C=CCC(C)N=C.CS, activation energy 73.7 ± 0.6 kcal/mol, ΔE = 17.8 ± 0.6 kcal/mol  (loss of methanethiol)
* CSCN[C@H]1C[C@H](C)C1, activation energy 76.0 ± 2.1 kcal/mol, ΔE = 1.0 ± 0.6 kcal/mol

Reactions of O=C1NC(=O)[C@@H](c2cccs2)[C@H]1[C@H]1CO1
* CC(=O)[C@H]1C(=O)NC(=O)[C@H]1c1cccs1, activation energy 58.7 ± 2.3 kcal/mol, ΔE = -28.1 ± 1.1 kcal/mol
* O=CC[C@H]1C(=O)NC(=O)[C@H]1c1cccs1, activation energy 64.1 ± 2.3 kcal/mol, ΔE = -22.4 ± 1.1 kcal/mol
* O=C=NC(=O)[C@H](C[C@H]1CO1)c1cccs1, activation energy 108.2 ± 1.1 kcal/mol, ΔE = 16.9 ± 1.1 kcal/mol

Reactions of C#CCNC.C[C@@]12C=C[C@@H]1N2
* CNC=C=C[C@H]1C[C@@H]2N[C@@]21C, activation energy 25.3 ± 0.8 kcal/mol, ΔE = -45.0 ± 0.8 kcal/mol  (addition)

Reactions of BrC12N=C1N2.COc1coc(=O)s1
* COC1=CO[C@@](O)(N2C3=N[C@@]32Br)S1, activation energy 35.3 ± 0.9 kcal/mol, ΔE = 21.7 ± 0.9 kcal/mol  (addition)

Reactions of O=C1NC(=O)[C@@H](C(F)F)[C@@H]1[SiH3]
* O=C1N=C(O)[C@@H](C(F)F)[C@@H]1[SiH3], activation energy 57.3 ± 0.8 kcal/mol, ΔE = 18.3 ± 0.8 kcal/mol  ([1,3] hydrogen shift)
* O=C1N=C(O)[C@@H]([SiH3])[C@@H]1C(F)F, activation energy 57.3 ± 0.8 kcal/mol, ΔE = 15.7 ± 0.8 kcal/mol  ([1,3] hydrogen shift)
* F.O=C1NC(=O)C([SiH3])/C1=C\F, activation energy 66.6 ± 0.8 kcal/mol, ΔE = 17.8 ± 0.8 kcal/mol  (loss of hydrogen fluoride)
* O=C1NC(O)=C([SiH3])C1C(F)F, activation energy 74.1 ± 0.8 kcal/mol, ΔE = 17.9 ± 0.8 kcal/mol  ([1,3] hydrogen shift)
* O=C1NC(O)=C(C(F)F)C1[SiH3], activation energy 78.2 ± 0.8 kcal/mol, ΔE = 20.4 ± 0.8 kcal/mol  ([1,3] hydrogen shift)
* NC(=O)C(C([SiH3])=C=O)C(F)F, activation energy 83.5 ± 0.8 kcal/mol, ΔE = 24.4 ± 0.8 kcal/mol

Reactions of O=C1C=C(B(O)O)C(=O)O1.[CH2-][S+](C)C
* C[S+](C)CC1([O-])OC(=O)C=C1B(O)O, activation energy 6.8 ± 1.0 kcal/mol, ΔE = -21.9 ± 1.0 kcal/mol  (addition)

Reactions of CC1(C=N)CCON1
* CC1([C-]=N)CCO[NH2+]1, activation energy 65.3 ± 0.6 kcal/mol, ΔE = 63.2 ± 0.6 kcal/mol  ([1,3] hydrogen shift)

Reactions of CC1(C)CC1C(N)=S
* CC1(C)CC1C(=N)S, activation energy 38.4 ± 0.6 kcal/mol, ΔE = 10.8 ± 0.6 kcal/mol  ([1,3] hydrogen shift)
* C=C(C)C/C=C(\N)S, activation energy 49.7 ± 0.6 kcal/mol, ΔE = 11.7 ± 0.6 kcal/mol
* CC1(C)C=C(N)SC1, activation energy 50.8 ± 0.6 kcal/mol, ΔE = -7.3 ± 0.6 kcal/mol  ([1,3] shift of a group)
* CC1(C)C/C1=C(\N)S, activation energy 62.7 ± 0.6 kcal/mol, ΔE = 26.6 ± 0.6 kcal/mol  ([1,3] hydrogen shift)
* CC(C)CC1SC1=N, activation energy 65.0 ± 0.6 kcal/mol, ΔE = 12.1 ± 0.6 kcal/mol
* CC1(C)C/C1=C(/[NH3+])[S-], activation energy 78.4 ± 0.6 kcal/mol, ΔE = 48.1 ± 0.6 kcal/mol  ([1,3] hydrogen shift)
* CC1(C)C/C1=C(\[NH3+])[S-], activation energy 79.9 ± 0.6 kcal/mol, ΔE = 47.0 ± 0.6 kcal/mol  ([1,3] hydrogen shift)